Calculated reaction energies (gas phase, no zero-point energy; products apart; machine-learned potential, ±0.7 kcal/mol)

NC(=O)[C@@H]1CC[C@@H](N)CC1

| product | reaction energy (kcal/mol) | kind |
|---|---|---|
| N=C(O)[C@@H]1CC[C@@H](N)CC1 | 11.8 | [1,3] hydrogen shift |
| N=C=O.NC1CCCCC1 | 17.3 | loss of isocyanic acid |
| CCC(CCC=N)C(N)=O | 17.3 |  |

---

CC(=O)O[C@@H]1CC[C@H](O)CC1

| product | reaction energy (kcal/mol) | kind |
|---|---|---|
| CC(=O)O.OC1CC=CCC1 | 17.0 | loss of acetic acid |
| CC(=O)OC1CC=CCC1.O | 13.3 | loss of water |